Lowest calculated barriers found (gas phase, no zero-point energy; reactants and products apart; from a machine-learned potential)

From C=C=C(C(C)C)C(C)NC

| product | barrier (kcal/mol) | reaction energy (kcal/mol) | kind |
|---|---|---|---|
| C#C[C-](C(C)C)C(C)[NH2+]C | 53 ± 1 | 50 ± 1 | [1,5] hydrogen shift |
| C=CC.CC#CC(C)NC | 59 ± 1 | 22 ± 1 | loss of propene |
| C/C=N\C.C=C=CC(C)C | 73 ± 1 | 19 ± 1 |  |
| C=C[C@@]1(C(C)C)[C@H](C)N1C | 74 ± 1 | -1 ± 1 |  |

---

From O/N=C\C1=NCC1

| product | barrier (kcal/mol) | reaction energy (kcal/mol) | kind |
|---|---|---|---|
| O=N/C=C1/CCN1 | 13 ± 1 | 8 ± 1 | [1,5] hydrogen shift |
| C=NC(=C)/C=N\O | 36 ± 1 | 0 ± 1 | ring opening |
| C=C.N#C/C=N\O | 57 ± 2 | 5 ± 1 | retro-[2+2] cycloaddition |
| CCN=C=CN=O | 65 ± 1 | 14 ± 1 |  |
| O=NCC1=NCC1 | 77 ± 1 | 18 ± 1 | [1,3] hydrogen shift |
| N=C(O)C1=NCC1 | 94 ± 1 | -41 ± 1 |  |

---

From CCC1CC(C)=NC1=S

| product | barrier (kcal/mol) | reaction energy (kcal/mol) | kind |
|---|---|---|---|
| C=C.CC1=NC(S)=CC1 | 55 ± 1 | 33 ± 1 | loss of ethylene |
| C=C(C)/N=C1/SC1CC | 57 ± 1 | 32 ± 1 | [1,5] shift of a group |
| CCC1=C(S)N=C(C)C1 | 65 ± 1 | 4 ± 1 | [1,3] hydrogen shift |
| C[C@@]12CC[C@@H](C1)C(S)=N2 | 68 ± 2 | -3 ± 1 |  |
| CCC1C=C(C)N=C1S | 75 ± 1 | 4 ± 1 | [1,5] hydrogen shift |
| CCC1C=C(C)NC1=S | 76 ± 1 | -7 ± 1 |  |
| C=C1CC(CC)C(S)=N1 | 76 ± 1 | 6 ± 1 | [1,5] hydrogen shift |

---

From CP/C(C)=C/C#CCF

| product | barrier (kcal/mol) | reaction energy (kcal/mol) | kind |
|---|---|---|---|
| C=C(C=C=CCF)PC | 50 ± 1 | 0 ± 1 | [1,5] hydrogen shift |
| C=C=C=CC(C)(F)PC | 75 ± 1 | 9 ± 1 | [1,5] shift of a group |
| CC1(C=C=CCF)CP1 | 80 ± 1 | 1 ± 1 |  |
| C=C=C=C=C(C)PC.F | 80 ± 1 | 25 ± 1 | loss of hydrogen fluoride |

---

From CO[C@@H]1C[C@]12SC[SiH2]N2[SiH3]

| product | barrier (kcal/mol) | reaction energy (kcal/mol) | kind |
|---|---|---|---|
| COC(C[SiH3])C1=N[SiH2]CS1 | 39 ± 1 | -10 ± 1 |  |
| COC(C)C1=[N+]([SiH3])[SiH-]CS1 | 60 ± 1 | 9 ± 1 |  |
| CO/C(C)=C1\SC[SiH2]N1[SiH3] | 67 ± 1 | -14 ± 1 |  |
| CO[C-]1CC12SC[SiH2][NH+]2[SiH3] | 76 ± 1 | 75 ± 1 | hydrogen shift |
| COC1C=C1SC[SiH2]N[SiH3] | 78 ± 1 | 26 ± 1 |  |

---

From C[C@@]1(Br)C(=O)CC[C@H]1O

| product | barrier (kcal/mol) | reaction energy (kcal/mol) | kind |
|---|---|---|---|
| C/C(Br)=C(\O)CCC=O | 50 ± 1 | 17 ± 1 |  |
| Br.C=C1C(=O)CCC1O | 56 ± 1 | 22 ± 1 | loss of hydrogen bromide |
| CC1(Br)C=CCC1=O.O | 71 ± 1 | 13 ± 1 | loss of water |
| C[C@]1(Br)[C@H]2CC[C@]1(O)O2 | 72 ± 1 | 23 ± 1 |  |
| C[C@@]1(Br)C(O)=CC[C@H]1O | 78 ± 1 | 9 ± 1 | [1,3] hydrogen shift |
| CCC(=O)C(C)(Br)C=O | 86 ± 1 | 10 ± 1 |  |
| CC(Br)C(=O)CCC=O | 90 ± 1 | 9 ± 1 |  |

---

From NC(=S)CO.O[C@@H]1NC[C@@H]1P

| product | barrier (kcal/mol) | reaction energy (kcal/mol) | kind |
|---|---|---|---|
| N[C@@](S)(CO)P[C@H]1CN[C@H]1O | 42 ± 1 | -6 ± 1 | addition |

---

From FC#CC1=NN=CC1

| product | barrier (kcal/mol) | reaction energy (kcal/mol) | kind |
|---|---|---|---|
| FC#CC1=CCN=N1 | 31 ± 1 | 4 ± 1 | [1,5] hydrogen shift |
| FC#CC1C=CN=N1 | 34 ± 1 | 11 ± 1 | [1,5] hydrogen shift |